Isomers by computed energy, eV (gas phase, electronic energies; best shapes found; ±0.03 eV)

isomer,energy
CC[C@H](C(=O)F)[C@@H](S)CS,0.00
CC/C(=C(/S)CS)C(O)F,0.84
C/C=C(/[C@@H](O)F)[C@@H](S)CS,0.93
CC[C@@]1([C@@H](S)CS)O[C@H]1F,1.41

isomer,energy
NCOCNN,0.00
NCNOCN,0.47
NC[NH+]([O-])CN,0.97

isomer,energy
CC#CCC[Si](C)(C)O,0.00
CC1=CCC[Si]1(C)CO,0.73
C/C=C1/CC[Si]1(C)CO,1.59
CC#CCC[SiH](C)CO,2.17

isomer,energy
CC1(CCO)CCOC=N1,0.00
CC12CCOCN1OCC2,1.61
C=CC1(C)CCOCN1O,2.13
C=CC1(C)CCON1CO,2.23

isomer,energy
C=C(Br)C(=O)N=N,0.00
N/N=C1\OC=C1Br,0.92
N=NC1=C(Br)CO1,1.21
N=[N+]1[C-]=C(Br)CO1,2.88

isomer,energy
CS/C(C)=C/C(C)CN,0.00
CS[C@@H](C)[C@@H]1[C@H](C)[C@H]1N,0.23
CS[C@@H](C)[C-]1[C@H](C)[C@H]1[NH3+],3.25
CS[C@@H](C)[C@@H]1[C-](C)[C@H]1[NH3+],3.36

isomer,energy
CC(=O)C(C)(O)C=C=S,0.00
CC(=O)C(C)(O)C#CS,0.66
C=C(O)C(C)(O)C#CS,1.20

isomer,energy
CCC(C)(C)C1(C)CP1,0.00
C=C(PC)C(C)(C)CC,0.01
CCC(C)(C)/C(C)=P\C,0.11

isomer,energy
CCCC(S)C(=O)S,0.00
CCCC(S)C(O)=S,0.08
CCC/C(S)=C(/O)S,0.51
CCC[C@@]1(S)S[C@@H]1O,0.56

isomer,energy
CC1=CC(=C=O)C(O)S1,0.00
C/C(S)=C/C(=C=O)C=O,0.17
C/C(=C/C=C=O)SC=O,0.21
CC(C=C=C=O)SC=O,1.05